Lowest calculated barriers found (gas phase, electronic energies; reactants and products apart; from a machine-learned potential)

C=COC(C)(N)N

| product | barrier (kcal/mol) | reaction energy (kcal/mol) |
|---|---|---|
| CC(=N)N.CC=O | 23 ± 1 | -1 ± 1 |
| C=CO.CC(=N)N | 28 ± 1 | 8 ± 1 |
| C=C(N)N.CC=O | 36 ± 1 | 8 ± 1 |
| C=COC(C)=N.N | 56 ± 1 | 9 ± 1 |

---

CN(C)OP(C)S

| product | barrier (kcal/mol) | reaction energy (kcal/mol) |
|---|---|---|
| CN(C)P(C)(=O)S | 33 ± 2 | -61 ± 1 |
| CN(C)P(C)OS | 41 ± 1 | -13 ± 1 |
| C=PS.CN(C)O | 66 ± 1 | 39 ± 1 |

---

C=CN(C)C(C)(C)NS

| product | barrier (kcal/mol) | reaction energy (kcal/mol) |
|---|---|---|
| CC1SNC(C)(C)N1C | 37 ± 1 | -18 ± 1 |
| C=C[NH+](C)C(C)(C)[N-]S | 51 ± 1 | 48 ± 1 |
| C/C=N\C.CC(C)=NS | 52 ± 1 | 8 ± 1 |
| C/C=N/C.C=C(C)NS | 56 ± 1 | 14 ± 1 |
| C=CN(C)C(=C)C.NS | 62 ± 1 | 17 ± 1 |
| C=C(C)NS.C=CNC | 65 ± 1 | 19 ± 1 |
| C.C=CN(C)/C(C)=N\S | 88 ± 1 | 8 ± 1 |

---

C/N=C(\Cl)C#N.FC(Cl)=C1NN1

| product | barrier (kcal/mol) | reaction energy (kcal/mol) |
|---|---|---|
| C/N=C(/C#N)N1N/C1=C(/F)Cl.Cl | 34 ± 1 | -1 ± 1 |